Calculated start, saddle point and product (gas phase, no zero-point energy; ±3 kJ/mol)

CC#COCC(C)=O → C=C(C)OC(C)=C=O ([3,3] sigmatropic shift)

Start (Å)
C -3.1 0.0 -0.5
C -1.7 0.5 -0.6
C -0.5 0.8 -0.6
O 0.7 1.2 -0.7
C 1.6 0.2 -0.9
C 1.9 -0.7 0.3
C 1.4 -0.2 1.6
O 2.5 -1.7 0.1
H -3.6 0.7 0.2
H -3.6 0.1 -1.5
H -3.2 -1.0 -0.2
H 1.3 -0.4 -1.8
H 2.6 0.7 -1.2
H 0.3 -0.2 1.6
H 1.8 -0.9 2.4
H 1.8 0.8 1.8

Saddle point (Å), 151 kJ/mol above the start
C -2.5 -1.0 -0.4
C -1.5 -0.1 -0.6
C -0.8 0.9 -1.0
O 0.1 1.7 -1.2
C 1.9 0.5 -0.8
C 1.2 -0.2 0.2
C 1.4 0.3 1.6
O 0.4 -1.0 -0.1
H -3.3 -0.7 0.3
H -3.1 -1.2 -1.4
H -2.1 -2.0 -0.1
H 1.8 0.1 -1.8
H 2.6 1.3 -0.7
H 0.4 0.8 1.9
H 1.5 -0.5 2.3
H 2.2 1.0 1.8

Product (Å), -37 kJ/mol from the start
C -2.1 -0.8 0.1
C -1.0 -0.2 -0.7
C -1.3 0.9 -1.5
O -1.5 1.8 -2.2
C 2.5 -0.1 -0.5
C 1.3 -0.1 -0.0
C 0.9 0.5 1.3
O 0.3 -0.7 -0.8
H -1.8 -0.8 1.2
H -3.0 -0.4 -0.1
H -2.1 -1.9 -0.2
H 2.7 -0.5 -1.5
H 3.3 0.3 0.1
H 0.1 1.2 1.2
H 0.5 -0.3 1.9
H 1.7 0.9 1.8

Bond lengths, start to saddle to product (Å; atoms in order): O4–C5 1.43, 2.15, 4.69; C2–O8 4.78, 2.16, 1.39


BC(C)(O)CC=C=C(C)C → BC1(C)CC=C(C(C)C)O1

Start (Å)
B 0.3 0.7 0.6
C -0.1 1.3 -0.8
C 0.3 2.8 -0.9
O -1.5 1.2 -1.1
C 0.6 0.5 -2.0
C 0.5 -0.9 -1.6
C 0.3 -1.2 -0.4
C -0.1 -1.5 0.9
C -1.6 -1.7 1.2
C 0.8 -1.8 2.0
H -0.5 0.8 1.4
H 1.4 0.7 0.9
H 0.1 3.2 -1.8
H -0.2 3.3 -0.1
H 1.4 2.9 -0.7
H -2.0 1.4 -0.3
H 1.7 0.9 -2.1
H 0.1 0.7 -2.9
H 0.7 -1.7 -2.3
H -1.8 -2.7 1.3
H -1.9 -1.2 2.1
H -2.2 -1.3 0.4
H 0.6 -1.2 2.8
H 1.9 -1.6 1.7
H 0.7 -2.8 2.3

Saddle point (Å), 297 kJ/mol above the start
B 1.4 1.7 0.6
C 0.6 1.4 -0.7
C 0.2 2.7 -1.3
O -0.7 0.7 -0.4
C 1.3 0.4 -1.6
C 0.9 -0.9 -1.0
C -0.2 -0.8 -0.2
C -0.9 -1.2 0.9
C -2.4 -1.5 0.8
C -0.2 -2.2 1.8
H 1.0 1.5 1.7
H 2.5 2.1 0.5
H -0.4 2.6 -2.2
H -0.3 3.4 -0.7
H 1.1 3.2 -1.7
H -0.9 0.5 0.7
H 2.4 0.6 -1.6
H 1.0 0.5 -2.6
H 1.4 -1.8 -1.2
H -2.6 -2.5 0.4
H -2.9 -1.4 1.7
H -2.8 -0.8 0.1
H -0.6 -2.2 2.8
H 0.9 -2.0 1.9
H -0.3 -3.2 1.5

Product (Å), -74 kJ/mol from the start
B 1.8 2.5 0.1
C 0.7 1.6 -0.6
C -0.1 2.0 -1.7
O -0.2 1.0 0.4
C 1.7 0.4 -0.9
C 1.0 -0.8 -0.3
C -0.0 -0.3 0.4
C -1.0 -1.1 1.3
C -2.4 -0.9 0.7
C -0.6 -2.5 1.4
H 2.1 2.3 1.2
H 2.5 3.1 -0.7
H -0.6 1.2 -2.2
H -0.8 2.8 -1.5
H 0.6 2.5 -2.5
H -1.0 -0.6 2.2
H 2.7 0.5 -0.5
H 1.8 0.3 -2.0
H 1.3 -1.8 -0.4
H -2.5 -1.4 -0.3
H -3.2 -1.4 1.3
H -2.7 0.1 0.5
H -1.4 -3.0 2.1
H 0.3 -2.7 1.9
H -0.6 -3.0 0.5

Bond lengths, start to saddle to product (Å; atoms in order): O4–H16 0.96, 1.12, 2.58; O4–C7 3.07, 1.57, 1.36; C8–H16 3.63, 1.71, 1.09


CC#C/C(=C(/F)Cl)C(C)CC → C=CCC.CC=C=C=C(F)Cl

Start (Å)
C -3.2 1.6 0.8
C -2.1 0.8 0.1
C -1.2 0.2 -0.5
C -0.2 -0.5 -1.1
C -0.5 -1.5 -1.9
F 0.5 -2.2 -2.5
Cl -2.1 -2.0 -2.4
C 1.3 -0.2 -0.8
C 1.5 1.3 -0.6
C 1.8 -1.0 0.4
C 1.1 -0.8 1.7
H -3.3 2.6 0.3
H -2.9 1.8 1.8
H -4.1 1.0 0.7
H 1.8 -0.5 -1.7
H 2.5 1.5 -0.4
H 0.9 1.7 0.3
H 1.1 1.9 -1.4
H 2.8 -0.8 0.5
H 1.7 -2.1 0.1
H 1.5 -1.4 2.5
H 0.0 -1.1 1.6
H 1.1 0.2 2.0

Saddle point (Å), 283 kJ/mol above the start
C -2.5 2.2 0.6
C -1.5 1.2 0.0
C -1.6 0.0 -0.5
C -0.7 -0.8 -1.0
C -0.7 -2.0 -1.7
F 0.4 -2.5 -2.2
Cl -2.0 -2.9 -2.0
C 1.2 -0.1 -0.8
C 1.2 1.3 -0.4
C 1.8 -1.1 0.2
C 1.2 -1.0 1.6
H -2.5 3.1 -0.0
H -2.2 2.5 1.6
H -3.5 1.8 0.6
H 1.4 -0.3 -1.8
H 1.5 1.6 0.6
H -0.4 1.5 -0.0
H 1.2 2.0 -1.2
H 2.9 -0.9 0.3
H 1.7 -2.1 -0.2
H 1.7 -1.8 2.2
H 0.1 -1.2 1.6
H 1.3 -0.1 2.1

Product (Å), 157 kJ/mol from the start
C -3.1 1.5 0.4
C -1.8 1.0 -0.0
C -1.6 -0.2 -0.5
C -1.4 -1.4 -1.0
C -1.2 -2.5 -1.5
F -0.0 -3.0 -1.9
Cl -2.4 -3.7 -1.8
C 2.0 0.5 -0.7
C 1.8 1.8 -0.3
C 2.1 -0.7 0.1
C 1.8 -0.5 1.6
H -3.4 2.4 -0.1
H -3.1 1.7 1.5
H -3.9 0.7 0.3
H 2.1 0.3 -1.8
H 1.7 2.0 0.7
H -0.9 1.6 0.1
H 1.8 2.6 -1.0
H 3.1 -1.1 0.0
H 1.4 -1.5 -0.3
H 1.9 -1.4 2.2
H 0.8 -0.1 1.7
H 2.5 0.2 2.0

Changing bonds at start, saddle and product (Å; atoms numbered as listed): C4–C8 1.52, 2.05, 3.90; C9–H17 1.09, 1.63, 2.76; C2–H17 3.13, 1.19, 1.08